Isomers by computed energy, eV (gas phase, electronic energies; best shapes found; machine-learned potential)

isomer,energy
C/C=C(\CC)C(C=O)SC,0.00
C/C=C(\CSC)C(C)C=O,0.00
C/C=C(/CC)C(C=O)SC,0.07 ± 0.03
C/C=C1/[C@@H](C)[C@@H](O)[C@@H]1SC,0.49 ± 0.03

isomer,energy
C1=C[C@H]2[C@H]3C[C@@H]1C[C@@H]23,0.00
C1=C[C@@H]2C=C[C@H](C1)C2,0.10 ± 0.02
C=CC1C=CC=CC1,0.52 ± 0.02
C=C[C@@H]1[C@@H]2C=CC[C@H]12,1.05 ± 0.02